Loss of ethylene, calculated barrier and reaction energy (gas phase, electronic energies; products apart; closed-shell steps only)

barrier, reaction energy in kcal/mol
CCOC(P)=C=S → C=C.O=C(P)C=S: 50 ± 1, 6 ± 1
C=C(Cl)C(O)(O)CC → C=C.CC(Cl)=C(O)O: 62 ± 1, 24 ± 1
C=C=C([C@@H](C)Cl)[C@](C)(Br)CC → C=C.C=C/C(=C(\C)Br)C(C)Cl: 66 ± 1, 18 ± 1
CCN(C)/C(C[SiH2]O)=N\C → C/N=C(/C[SiH2]O)NC.C=C: 67 ± 1, 19 ± 1
CCC(C)(N)/C(C)=C\Cl → C/C(N)=C(/C)CCl.C=C: 59 ± 1, 18 ± 1
C/C=C(/C)C(Br)(C=N)CC → C=C.CC/C(C)=C(/Br)C=N: 62 ± 1, 22 ± 1
CCC(C)(N)/C(C)=C\Cl → C/C(N)=C(\C)CCl.C=C: 59 ± 1, 18 ± 1
CCO/C=C(/F)CC → C=C.CC/C(F)=C\O: 68 ± 1, 19 ± 1
CC/N=C(/CC)C(C)F → C=C.CC/N=C/C(C)F: 82 ± 2, 27 ± 1
C=C(ONC)P(C)CC → C=C.CNO/C(C)=P\C: 54 ± 1, 29 ± 1
C=CC(N)(F)CCN → C=C.N=C(F)CCN: 105 ± 1, 18 ± 1
CC/N=C(/CC)C(C)F → C=C.CCC(=N)C(C)F: 70 ± 1, 20 ± 1